Loss of carbon monoxide, calculated reaction energy (electronic energies, gas phase; reactants and products apart; closed-shell steps only)

(reaction energy; eV)
C1CO1.O=COO | C1CO1.OO.[C-]#[O+] | 0.53 ± 0.01
C/C(F)=C/C(=N)C(=O)F | C/C(F)=C/C(=N)F.[C-]#[O+] | 0.31 ± 0.03
CC(F)C(=O)C=O | CC(F)[C]O.[C-]#[O+] | 2.02 ± 0.02
O=C(F)C(=O)N1C=CC1 | O=C(F)N1C=CC1.[C-]#[O+] | 0.08 ± 0.03
CN(C=O)C(=N)C(C)(O)O | CNC(=N)C(C)(O)O.[C-]#[O+] | 0.25 ± 0.03
C=C[C@H](N)O[C@](C)(Cl)C(=O)[SiH3] | C=C[C@H](N)O[C@@](C)([SiH3])Cl.[C-]#[O+] | 0.24 ± 0.03